Lowest calculated barriers found (gas phase, no zero-point energy; reactants and products apart; closed-shell steps only; machine-learned potential)

reaction, barrier, reaction energy (kcal/mol)
C1=C2CCN(N2)S1>>[S-]/C=C1/CCN=[NH+]1  3.6 ± 0.5  -48.5 ± 0.5
C1=C2CCN(N2)S1>>N=C1[CH-][S+]=NCC1  26.9 ± 2.1  -53.4 ± 0.5
C=N[C@H]1O[C@]1(O)[SiH3]>>C/N=C\OC(=O)[SiH3]  29.7 ± 0.5  -27.9 ± 0.5
C=N[C@H]1O[C@]1(O)[SiH3]>>C=NC(O)C(=O)[SiH3]  35.2 ± 0.5  -17.1 ± 0.5
C=N[C@H]1O[C@]1(O)[SiH3]>>C/N=C/OC(=O)[SiH3]  55.7 ± 0.5  -27.9 ± 0.5
CS[C@](C)(F)[C@@H](C)[SiH3]>>C=C(SC)C(C)[SiH3].F  49.4 ± 0.6  +14.1 ± 0.6
CS[C@](C)(F)[C@@H](C)[SiH3]>>CS/C(C)=C(/C)[SiH3].F  51.3 ± 0.6  +13.6 ± 0.6
CS[C@](C)(F)[C@@H](C)[SiH3]>>C/C=C(\C)F.CS[SiH3]  51.7 ± 0.6  +7.9 ± 0.6
CS[C@](C)(F)[C@@H](C)[SiH3]>>C=C(F)C(C)[SiH3].CS  69.9 ± 0.6  +24.4 ± 0.6
CS[C@](C)(F)[C@@H](C)[SiH3]>>CSC[C@H](F)[C@@H](C)[SiH3]  98.6 ± 0.7  +3.6 ± 0.6
CO[C@H]1/C(=C/N)[C@H]1F>>COC1C=C1C=N.F  40.6 ± 0.6  +15.8 ± 0.6
CO[C@H]1/C(=C/N)[C@H]1F>>C=O.NCC1=CC1F  54.8 ± 0.6  +16.8 ± 0.6
CO[C@H]1/C(=C/N)[C@H]1F>>CO[C@@H]1[C@H](F)[C@H]1C=N  56.3 ± 0.6  -12.8 ± 0.6
N=CC1(O)CC1>>OC1=CNCC1  56.7 ± 2.0  -9.5 ± 0.4
N=CC1(O)CC1>>CCC(O)=C=N  62.7 ± 0.4  +7.7 ± 0.4
N=CC1(O)CC1>>CCC(=O)C=N  79.1 ± 0.5  -17.5 ± 0.4
N=CC1(O)CC1>>N=CC1=CC1.O  87.7 ± 0.4  +39.9 ± 0.4
C#CSSSC.C=CC(N)CO>>CSSS/C=C/C/C=C(/N)CO  30.8 ± 0.8  -43.4 ± 0.8
C#CSSSC.C=CC(N)CO>>C=C(C/C=C(/N)CO)SSSC  35.6 ± 0.8  -46.5 ± 0.8
C#C/C=C\CC.C#CCF>>CCC1C=C=CC=C1CF  30.6 ± 0.7  -32.8 ± 0.7
C#C/C=C\CC.C#CCF>>CCC1C=C=CC(CF)=C1  31.4 ± 0.7  -32.4 ± 0.7
C#C/C=C\CC.C#CCF>>CCC=C=C=C/C=C/CF  32.8 ± 0.7  -36.9 ± 0.7
OCC(CO)c1ccco1>>C=O.OC/C=C1\CC=CO1  50.6 ± 0.4  +38.5 ± 0.4
OCC(CO)c1ccco1>>C=Cc1ccco1.C=O.O  69.2 ± 0.4  +30.4 ± 0.4
OCC(CO)c1ccco1>>OC[C@H]1CO[C@@]12C=CCO2  72.8 ± 0.4  +23.1 ± 0.4
OCC(CO)c1ccco1>>OC[C@H]1CO[C@]12C=CCO2  74.1 ± 0.4  +20.0 ± 0.4
OCC(CO)c1ccco1>>OC[C@H]1CO[C@@H]2C=CO[C@@H]12  82.8 ± 2.0  +33.5 ± 0.4
OCC(CO)c1ccco1>>O/C=C\C=C=C(CO)CO  85.3 ± 0.4  +37.3 ± 0.4
OCC(CO)c1ccco1>>OC[C@H]1[C@H](O)[C@@]12C=CCO2  85.5 ± 0.4  +32.5 ± 0.4
OCC(CO)c1ccco1>>C=O.OCCc1ccco1  97.0 ± 0.4  +20.5 ± 0.4
OCC(CO)c1ccco1>>OC[C@H]1CO[C@@H]2CC=C1O2  98.5 ± 0.4  +38.5 ± 0.4